Calculated relative energies of isomers, kcal/mol (gas phase, electronic energies; best shapes found; from a machine-learned potential)

C/C(=C\CN)CC=C=S  0.0
C[C@]1(C=C=S)C[C@H]1CN  4.9 ± 0.6
C#CSC(CN)C(=C)C  13.2 ± 0.6
C=C(C)C1CNC[C]S1  27.0 ± 0.6
C#CS/C(C[NH3+])=C(/[CH2-])C  61.6 ± 0.6

---

C=C/C=C(\C=C)SC(=O)CO  0.0
C=C[C@@]12C[C@@H](C1)OCC(=O)S2  6.2 ± 0.8
C=CC1(SC(=O)CO)C=CC1  12.8 ± 0.8
C[C@H]1O/C(=C\O)S[C@@]12C=CC2  14.7 ± 0.8
C=CC1=CC(OC(=S)CO)C1  16.0 ± 0.8
OCC(=S)OC/C=C1\C=CC1  22.0 ± 0.8

---

COCC(=O)C(C)C  0.0
CO/C=C(\O)C(C)C  5.9 ± 0.3
COCC(O)=C(C)C  7.6 ± 0.3
CO/C=C(/O)C(C)C  10.8 ± 0.3

---

C=C1[Si@H]2C[C@](Cl)(SO2)[C@@]1(C)O  0.0
CC(=C=CO)C1(Cl)C[SiH2]OS1  29.2 ± 0.8
C#C[C@](C)(O)[C@]1(Cl)C[SiH2]OS1  32.1 ± 0.8
C=C1O[C@]1(C)[C@]1(Cl)C[SiH2]OS1  33.1 ± 0.8
C#C[C@](C)(O)[C@@H]1SO[SiH2][C@@H]1Cl  36.1 ± 0.8

---

C=C/C=C(\C#N)CC  0.0
CCC(C#N)C1=CC1  38.3 ± 0.6
CCC1(C2=CC2)C=N1  77.8 ± 0.6

---

CC1N=C(F)C(=S)O1  0.0
FC1=NCCOC1=S  11.2 ± 0.6
N=C(F)C(=S)CC=O  13.9 ± 0.6
C=COC(=S)C(=N)F  23.3 ± 0.6
O=CCC1(F)NC1=S  36.3 ± 0.6
O=CCNC(F)=C=S  44.3 ± 0.6